Computed reactions and their energies (gas phase, electronic energies; relative to separate molecules; products apart, ions in contact; closed-shell steps only)

**C#CC#N.CC12[BH2-][S+]1C2**

| product | reaction energy (kcal/mol) | kind |
|---|---|---|
| CC12C[S+]1[BH2-]C=C2C#N | -51.8 ± 0.6 |  |
| CC12C[S+]1[BH-]2C=C=C=N | -11.5 ± 0.6 | addition |

**CC1C=C(C(C)C)[BH2-][OH+]1**

| product | reaction energy (kcal/mol) | kind |
|---|---|---|
| BOC(C)/C=C/C(C)C | -19.8 ± 0.6 |  |
| C.CC(C)C1=CC=[O+][BH2-]1 | -4.3 ± 0.7 | loss of methane |

**C=C(F)CC=O.SC1=C(OCl)C1**

| product | reaction energy (kcal/mol) | kind |
|---|---|---|
| C[C@](F)(CC=O)[C@@]1(OCl)CC1=S | -43.5 ± 0.8 | addition |

**CC[C@](F)(S)O[C@H](N)Cl**

| product | reaction energy (kcal/mol) | kind |
|---|---|---|
| CCC(F)(S)OC=N.Cl | 10.6 ± 0.6 | loss of hydrogen chloride |
| CCC(=S)OC(N)Cl.F | 10.1 ± 0.6 | loss of hydrogen fluoride |
| CCC(O)(F)S.N=CCl | 11.6 ± 0.6 |  |

**C=C1[C@H]2[C@H](C)[C@@H]12.c1cnoc1**

| product | reaction energy (kcal/mol) | kind |
|---|---|---|
| C[C@H]1[C@H]2[C@@H]1[C@@]21CN2C=C[C@H]1O2 | 2.4 ± 0.8 | [4+2] cycloaddition |
| C[C@H]1C2=C(C[C@H]3C=NOC3)[C@@H]21 | 17.7 ± 0.8 | addition |
| C[C@H]1C2=C(CN3CC=CO3)[C@@H]21 | 34.8 ± 0.8 | addition |

**CC/C=C(/C)CON(C)CC**

| product | reaction energy (kcal/mol) | kind |
|---|---|---|
| C/C=N/C.CC/C=C(/C)CO | -18.1 ± 0.8 |  |
| C=NCC.CC/C=C(/C)CO | -14.1 ± 0.8 |  |

**CO/C=C(/N)C(S)SC**

| product | reaction energy (kcal/mol) | kind |
|---|---|---|
| CO/C=C(/N)C=S.CS | 14.1 ± 0.6 | loss of methanethiol |
| COC[C@]1(N)S[C@H]1SC | -5.5 ± 0.6 |  |
| C=S.COC/C(N)=C/S | 20.4 ± 0.6 |  |
| COCC(=N)C(S)SC | -3.6 ± 0.6 | [1,3] hydrogen shift |

**CC#CC(N)(OC)C(C)=O**

| product | reaction energy (kcal/mol) | kind |
|---|---|---|
| C=O.CC=C=C(N)C(C)=O | 7.6 ± 0.7 | loss of formaldehyde |
| CC#CC(=N)C(C)=O.CO | 13.6 ± 0.7 | loss of methanol |
| C=C=O.CC=C=C(N)OC | 28.0 ± 0.7 | loss of ketene |
| C=C(O)C(N)(C#CC)OC | 11.1 ± 0.7 | [1,3] hydrogen shift |

**[CH3][Mg-]([Cl])[N]([N+]#N)C(=O)CCN**

| product | reaction energy (kcal/mol) | kind |
|---|---|---|
| [CH3][Mg-]([Cl])[n+]1nnoc1CCN | 3.7 ± 0.8 | ring closure (ring of 5) |

**C#CC1=C[C@H](OC)[C@@]1(C)O**

| product | reaction energy (kcal/mol) | kind |
|---|---|---|
| C#CC(/C=C/OC)=C(/C)O | -14.7 ± 0.4 | ring opening |
| C=C=C=CC(OC)C(C)=O | -5.9 ± 0.4 |  |
| C#CC(/C=C\OC)=C(\C)O | -14.8 ± 0.4 | ring opening |
| C=C=C=CC(OC)C(=C)O | 3.9 ± 0.4 |  |
| C#C/C=C/C(OC)C(C)=O | -13.9 ± 0.4 |  |
| C#C[C@]12C[C@H](OC)[C@@]1(C)O2 | 12.4 ± 0.4 |  |
| C#C/C(=C/COC)C(C)=O | -16.0 ± 0.4 |  |
| C#CC1=C(C)C(OC)=C1.O | 40.3 ± 0.4 | loss of water |

**CC(=O)OC(F)(F)F.[CH2-][S+](C)C**

| product | reaction energy (kcal/mol) | kind |
|---|---|---|
| C=C([O-])OC(F)(F)F.C[S+](C)C | -2.9 ± 0.8 | hydrogen transfer between molecules |
| [CH2-][S+](C)OC(C)(C)OC(F)(F)F | -10.4 ± 0.8 |  |

**CC1CC=C1Br.PC1=NC1**

| product | reaction energy (kcal/mol) | kind |
|---|---|---|
| C[C@H]1C=C[C@]1(Br)[C@]1(P)CN1 | -28.9 ± 0.7 | addition |
| C[C@H]1CC[C@@]1(Br)N1C=C1P | 2.6 ± 0.7 | addition |
| C[C@H]1C[C@@H](N2C=C2P)[C@@H]1Br | 3.5 ± 0.7 | addition |
| C[C@H]1C[C@H](N2C=C2P)[C@H]1Br | 4.6 ± 0.7 | addition |
| C[C@H]1C[C@@H](PC2=NC2)[C@@H]1Br | -32.9 ± 0.7 | addition |